Calculated reaction energies (gas phase, no zero-point energy; products apart; closed-shell steps only; machine-learned potential, ±0.5 kcal/mol)

Start: CS(=O)(=O)CCN

| product | reaction energy (kcal/mol) |
|---|---|
| CS(=O)([O-])=CC[NH3+] | 37.4 |
| C=N.C=S(C)(=O)O | 68.9 |
| CS1(=O)(O)CCN1 | 52.2 |
| C=S(=O)(O)CCN | 42.0 |
| CS(=O)(O)=CCN | 45.4 |
| C.C=CN.O=S=O | 17.1 |

Start: CC(N)[N+](=O)[O-]

| product | reaction energy (kcal/mol) |
|---|---|
| CC=N.O=NO | 19.0 |
| C=CN.O=NO | 22.0 |
| CC(N)ON=O | 1.0 |
| C/C(N)=[N+](/[O-])O | 10.6 |

Start: CC(N)CC(=O)O

| product | reaction energy (kcal/mol) |
|---|---|
| CC(N)C=C(O)O | 20.9 |
| C=C(O)O.CC=N | 46.1 |
| CC1CC(O)(O)N1 | 26.6 |
| CC1CC(=O)N1.O | 22.6 |
| C=C(O)OC(C)N | 28.6 |
| C=CCC(=O)O.N | 19.7 |
| CC(C)N.O=C=O | -3.4 |
| CC(N)C=C=O.O | 39.5 |
| C.N=CCC(=O)O | 18.3 |
| NC1CC(O)(O)C1 | 30.5 |

Start: CCCC(N)Cl

| product | reaction energy (kcal/mol) |
|---|---|
| CCCC=N.Cl | 18.5 |
| CC/C=C/N.Cl | 20.3 |
| C/C=C\C(N)Cl.[H][H] | 39.4 |

Start: COC(C)N

| product | reaction energy (kcal/mol) |
|---|---|
| CC=N.CO | 17.2 |
| C=CN.CO | 20.2 |
| C=O.CC=N.[H][H] | 46.4 |
| C=COC.N | 18.9 |
| CC=O.CN | 10.9 |
| C.COC=N | 8.7 |

Start: COCC(N)CCCl

| product | reaction energy (kcal/mol) |
|---|---|
| C=CC(N)COC.Cl | 19.0 |
| COC/C=C/CCl.N | 17.6 |
| COC/C=C\CCl.N | 19.1 |
| CO[CH-]C([NH3+])CCCl | 69.6 |
| C.NC(C=O)CCCl | -0.4 |
| CCCl.COCC=N | 20.5 |
| COC.N=CCCCl | 21.6 |
| COC(N)CCCCl | -4.0 |